Computed reactions and barriers (gas phase, electronic energies; products apart; machine-learned potential)

CNSC(=[O:1])[O:2][CH2:3][CH2:4]N → CNSC([OH:1])=[O:2].N[CH:4]=[CH2:3] (fragmentation): broken O2–C3, C4–H5; formed O1–H5; ΔE = 11.5 ± 0.6 kcal/mol, activation energy 53.6 ± 0.6 kcal/mol

CNS[C:1](=O)[O:2]CC[NH2:3] → CNS[C:1](=O)[NH:3]CC[OH:2] (rearrangement): broken C1–O2, N3–H4; formed C1–N3, O2–H4; ΔE = -3.0 ± 0.6 kcal/mol, activation energy 55.5 ± 0.6 kcal/mol

NCCOC([S:3][NH:2][CH3:1])=[O:4] → NCCOC(=[S:3])[OH:4].[CH2:1]=[NH:2] (fragmentation): broken C1–H5, N2–S3; formed O4–H5; ΔE = 21.3 ± 0.6 kcal/mol, activation energy 61.5 ± 0.6 kcal/mol

CNSC(=O)O[CH2:1][CH2:2][NH2:3] → CNSC(=O)O[CH:1]=[CH2:2].[NH3:3] (loss of ammonia): broken C1–H4, C2–N3; formed N3–H4; ΔE = 18.6 ± 0.6 kcal/mol, activation energy 71.0 ± 0.7 kcal/mol

CNSC(=O)O[CH2:1][CH2:2][NH2:3] → CNSC(=O)O[CH3:1].[CH2:2]=[NH:3] (fragmentation): broken C1–C2, N3–H4; formed C1–H4; ΔE = 24.3 ± 0.6 kcal/mol, activation energy 85.8 ± 2.1 kcal/mol

C([N:3]1CCS[C:2]1=[NH:1])=[O:4] → C(=[N:3]\CCS[C:2]#[N:1])/[OH:4] (rearrangement): broken N1–H5, C2–N3; formed O4–H5; ΔE = 20.2 ± 0.6 kcal/mol, activation energy 40.0 ± 0.6 kcal/mol

O=CN1CC[S:3][C:2]1=[NH:1] → O=CN(CC[SH:3])[C:2]#[N:1] (rearrangement): broken N1–H4, C2–S3; formed S3–H4; ΔE = 18.3 ± 0.6 kcal/mol, activation energy 74.8 ± 0.6 kcal/mol

N=[C:1]1N(C=O)CC[S:2]1 → N=[C:1]=[N+](C=O)CC[S-:2] (ring opening): broken C1–S2; ΔE = 77.0 ± 2.1 kcal/mol, activation energy 77.7 ± 2.1 kcal/mol

O=C[N:3]1CCS[C:2]1=[NH:1] → O=C[NH:3]CCS[C:2]#[N:1] (rearrangement): broken N1–H4, C2–N3; formed N3–H4; ΔE = 8.6 ± 0.6 kcal/mol, activation energy 81.8 ± 0.6 kcal/mol